Computed reactions and their energies (electronic energies, gas phase; products apart; ±0.8 kcal/mol)

{"reactant": "CC(=O)O[C@@H](C[C@H]1CO1)B(O)O", "reactions_kcal_mol": [{"product": "CC(=O)O.OB(O)/C=C\\C1CO1", "reaction_energy": 12.3, "type": "loss of acetic acid"}, {"product": "CC(=O)CC(OC(C)=O)B(O)O", "reaction_energy": -28.9}, {"product": "CC(=O)OB(O)[C@@H](O)C[C@H]1CO1", "reaction_energy": 9.1}, {"product": "CC(=O)OC(/C=C\\CO)B(O)O", "reaction_energy": -5.2}, {"product": "CC(=O)OC(CCC=O)B(O)O", "reaction_energy": -20.4}, {"product": "CC(=O)OC(/C=C/CO)B(O)O", "reaction_energy": -6.8}, {"product": "C=C=O.OB(O)[C@@H](O)C[C@H]1CO1", "reaction_energy": 40.0, "type": "loss of ketene"}]}